Ring closure (ring of 6), calculated (electronic energies, gas phase; closed-shell steps only)

reaction energy, barrier in kcal/mol
C=C(O)c1ccccn1 | OC1=C2C=CC(C=N2)C1 | 79.8 ± 0.6 | 93.2 ± 0.6
CB(CCO)C(Br)=C=C(C)S | C[B-]1=C(Br)/C(=C(/C)S)[OH+]CC1 | 30.0 ± 0.8 | 31.9 ± 0.8
C#C/C(N)=C(/C)C=C | CC1=CCC=C=C1N | 6.8 ± 0.6 | 34.6 ± 0.6
C=C(O)/C(C)=C\C=S | CC1=C(O)CSC=C1 | -17.4 ± 0.6 | 14.7 ± 0.6
CC#C/C(Br)=C(\C)C=O | CC1=C=C(Br)C(C)=CO1 | 15.1 ± 0.6 | 70.5 ± 2.1
CC#C/N=C(/C)N=O | CC1=C=NC(C)=NO1 | -7.8 ± 2.1 | 19.1 ± 2.1
C=CC#CC(C)=C=O | CC1=C=C=CCC1=O | 19.8 ± 0.3 | 51.6 ± 0.3